Loss of hydrogen, calculated barrier and reaction energy (gas phase, electronic energies; reactants and products apart; closed-shell steps only)

(barrier, reaction energy; kJ/mol)
CC=C=O>>C=C=C=O.[H][H]  466 ± 1  +220 ± 1
BC1C(O)=C1CS>>OC1=C2CSBC12.[H][H]  88 ± 2  -23 ± 2
CCC(CCS)=C(N)N>>C/C=C(/CCS)C(=N)N.[H][H]  271 ± 3  +112 ± 3
CBC.CC(=C=O)C(=O)O>>CB(C)C(C)=C=O.O=C=O.[H][H]  102 ± 3  -51 ± 3
C=C(CO)OP>>C=C1COPO1.[H][H]  233 ± 2  +2 ± 2
N/C=C(\Br)CCCCl>>N=C/C(Br)=C\CCCl.[H][H]  440 ± 2  +163 ± 2